Lowest calculated barriers found (electronic energies, gas phase; products apart; from a machine-learned potential)

reaction, barrier, reaction energy (kcal/mol)
CC(=C=C=O)N1OC1C>>CC1=NC1=C=O.CC=O,22.3 ± 0.6,-0.9 ± 0.6
CC(=C=C=O)N1OC1C>>CC(=O)/N=C(/C)C=C=O,26.3 ± 2.1,-77.8 ± 0.6
CC(=C=C=O)N1OC1C>>CC1=NC(C)OC1=C=O,26.8 ± 2.1,-60.5 ± 0.6
NCOC(N)(O)[SiH2]S>>N.NCOC(=O)[SiH2]S,37.1 ± 0.6,-4.6 ± 0.6
NCOC(N)(O)[SiH2]S>>N=C(O)[SiH2]S.NCO,42.9 ± 0.6,+6.8 ± 0.6
NCOC(N)(O)[SiH2]S>>N[C@]1(O)OCN[Si@@H]1S.[H][H],46.9 ± 0.6,-0.3 ± 0.6
NCOC(N)(O)[SiH2]S>>C=N.NC(O)(O)[SiH2]S,49.3 ± 0.6,+17.3 ± 0.6
C#CCSC(=C)CC>>C=C=CCC(=S)CC,24.9 ± 0.6,-6.6 ± 0.6
C#CCSC(=C)CC>>CCC1(C)C=C=CS1,72.2 ± 2.1,+18.9 ± 2.1
C[C@]1(N)N=CSS[C@@H]1N>>C/C(N)=N/C=S.NC=S,38.5 ± 0.6,+9.7 ± 0.7
C[C@]1(N)N=CSS[C@@H]1N>>C[C@]1(N)N=CN[C@H]1SS,40.9 ± 0.6,-4.6 ± 0.6
C[C@]1(N)N=CSS[C@@H]1N>>CC(N)(C=N)NC=S=S,46.7 ± 0.6,+10.4 ± 0.6
C[C@]1(N)N=CSS[C@@H]1N>>[C-]#[N+][C@](C)(N)[C@@H](N)SS,52.1 ± 0.6,+18.7 ± 0.6
C[C@]1(N)N=CSS[C@@H]1N>>CC(=N)C(N)SSC=N,65.2 ± 0.6,+7.8 ± 0.6
C[C@]1(N)N=CSS[C@@H]1N>>C=C(N)C(N)SSC=N,66.1 ± 0.6,+12.3 ± 0.6